Reactions found by calculation (gas phase, electronic energies; reactants and products apart; closed-shell steps only; from a machine-learned potential)

C=[C:1]=C[CH2:2][NH:3][CH2:4]C>>C=[CH:1]C=[CH2:2].C[CH:4]=[NH:3]
broken C2–N3, C4–H5; formed C1–H5
barrier 37.5 ± 0.5 kcal/mol, reaction energy -2.9 ± 0.5 kcal/mol

CC[NH:4][CH2:3][CH:2]=C=[CH2:1]>>C([CH3:1])#[CH:2].CC[N:4]=[CH2:3]
broken C2–C3, N4–H5; formed C1–H5
barrier 49.3 ± 0.5 kcal/mol, reaction energy 18.1 ± 0.5 kcal/mol

* * *

OCC[C:1]#[N:2].[ClH:3]>>OCC[C:1](=[NH:2])[Cl:3]
broken Cl3–H4; formed C1–Cl3, N2–H4
barrier 29.7 ± 0.4 kcal/mol, reaction energy -6.1 ± 0.4 kcal/mol

* * *

N#Cc1ccc([C:1]#[N:2])cc1.[SH2:3]>>N#Cc1ccc([C:1](=[NH:2])[SH:3])cc1
broken S3–H4; formed C1–S3, N2–H4
barrier 49.3 ± 0.8 kcal/mol, reaction energy -7.5 ± 0.8 kcal/mol

N#Cc1ccc(C#N)[cH:2][cH:1]1.[SH2:3]>>N#CC1=CC=C(C#N)[CH2:2][CH:1]1[SH:3]
broken S3–H4; formed C1–S3, C2–H4
barrier 61.0 ± 0.9 kcal/mol, reaction energy 11.0 ± 0.8 kcal/mol

N#Cc1ccc(C#[N:1])[cH:2]c1.[SH2:3]>>N#CC1=C[CH:2]([SH:3])C(=C=[NH:1])C=C1
broken S3–H4; formed N1–H4, C2–S3
barrier 62.3 ± 0.9 kcal/mol, reaction energy 33.8 ± 0.8 kcal/mol

N#Cc1cc[c:1](C#N)[cH:2]c1.[SH2:3]>>N#CC1=C[CH2:2][C:1](C#N)([SH:3])C=C1
broken S3–H4; formed C1–S3, C2–H4
barrier 62.6 ± 2.1 kcal/mol, reaction energy 17.8 ± 0.8 kcal/mol

N#Cc1cc[c:1](C#N)[cH:2]c1.[SH2:3]>>N#CC1=C[C@H:2]([SH:3])[C@@H:1](C#N)C=C1
broken S3–H4; formed C1–H4, C2–S3
barrier 65.5 ± 2.2 kcal/mol, reaction energy 16.1 ± 0.8 kcal/mol

* * *

CN1C=[C:1](C)C[CH2:2]1>>C[N+]1=C[CH:1](C)C[CH-:2]1
broken C2–H3; formed C1–H3
barrier 60.4 ± 0.5 kcal/mol, reaction energy 30.9 ± 0.5 kcal/mol

C[C:1]1=C[N:2](C)[CH2:3]C1>>C[C:1]1(/C=[N:2]/C)C[CH2:3]1
broken N2–C3; formed C1–C3
barrier 70.6 ± 2.1 kcal/mol, reaction energy 13.8 ± 0.5 kcal/mol

CN1C[CH2:3][C:1](C)=[CH:2]1>>CN1C[C@@H:3]2[C@H:1](C)[C@H:2]12
broken C3–H4; formed C1–H4, C2–C3
barrier 78.0 ± 0.5 kcal/mol, reaction energy 37.5 ± 0.5 kcal/mol

* * *

C[CH:3](C([BH2:1])=[CH2:2])[S:4][CH2:5]O>>C/[CH:3]=C(\[BH2-:1]/[S+:4]=[CH:5]\O)[CH3:2]
broken C3–S4, C5–H6; formed B1–S4, C2–H6
barrier 36.3 ± 0.6 kcal/mol, reaction energy -9.6 ± 0.6 kcal/mol

B[C:1](C(C)SC[OH:3])=[CH2:2]>>B[C@@H:1]1[C@H](C)SC[O:3][CH2:2]1
broken O3–H4; formed C1–H4, C2–O3
barrier 49.8 ± 0.6 kcal/mol, reaction energy -5.3 ± 0.6 kcal/mol

B[C:1](C(C)SC[OH:3])=[CH2:2]>>B[C@H:1]1[C@H](C)SC[O:3][CH2:2]1
broken O3–H4; formed C1–H4, C2–O3
barrier 51.0 ± 0.6 kcal/mol, reaction energy -4.3 ± 0.6 kcal/mol

BC(=C)C(C)[S:1][CH2:2][OH:3]>>BC(=C)C(C)[SH:1].[CH2:2]=[O:3]
broken S1–C2, O3–H4; formed S1–H4
barrier 55.9 ± 0.6 kcal/mol, reaction energy 20.6 ± 0.6 kcal/mol

BC(C(C)S[CH2:2][OH:3])=[CH2:1]>>[BH2-]=C(C(C)[S+]=[CH2:2])[CH2:1][OH:3]
broken C2–O3; formed C1–O3
barrier 58.3 ± 0.6 kcal/mol, reaction energy 33.9 ± 0.6 kcal/mol

CC(SC[OH:4])[C:2]([BH2:1])=[CH2:3]>>C[C@@H]1SC[O:4][C@@H:2]1[CH2:3][BH2:1]
broken B1–C2, O4–H5; formed B1–C3, C2–O4, C2–H5
barrier 67.0 ± 0.6 kcal/mol, reaction energy -6.9 ± 0.6 kcal/mol

* * *

C[BH:3]C.Cc1ccc(C#[N:1])[cH:2]c1>>CC1=C[CH2:2]C(=C=[N:1][B:3](C)C)C=C1
broken B3–H4; formed N1–B3, C2–H4
barrier 41.5 ± 0.9 kcal/mol, reaction energy -2.3 ± 0.8 kcal/mol

C[BH:3]C.Cc1ccc(C#[N:1])[cH:2]c1>>CC1=C[CH:2]([B:3](C)C)C(=C=[NH:1])C=C1
broken B3–H4; formed N1–H4, C2–B3
barrier 59.8 ± 0.9 kcal/mol, reaction energy 23.0 ± 0.9 kcal/mol

CB[CH3:3].Cc1c[cH:2]c(C#N)c[cH:1]1>>CB[CH2:3][CH:1]1C=C(C#N)[CH2:2]C=C1C
broken C3–H4; formed C1–C3, C2–H4
barrier 66.6 ± 0.9 kcal/mol, reaction energy 11.6 ± 0.8 kcal/mol

* * *

COC(C=[CH2:4])=[CH2:3].N[C:1]#[N:2]>>COC1=C[CH2:4][N:2]=[C:1](N)[CH2:3]1
formed C1–C3, N2–C4
barrier 28.2 ± 0.6 kcal/mol, reaction energy -34.0 ± 0.6 kcal/mol

COC(C=[CH2:4])=[CH2:3].N[C:1]#[N:2]>>COC1=C[CH2:4][C:1](N)=[N:2][CH2:3]1
formed C1–C4, N2–C3
barrier 31.1 ± 0.7 kcal/mol, reaction energy -33.4 ± 0.6 kcal/mol

C(#[N:1])[NH2:2].C=C(OC)[CH:3]=[CH2:4]>>C=C(OC)[CH:3]([N:1]=C=[NH:2])[CH3:4]
broken N2–H5; formed N1–C3, H5–C4
barrier 34.7 ± 0.6 kcal/mol, reaction energy -13.2 ± 0.6 kcal/mol

C(#[N:1])[NH2:2].COC(C=[CH2:4])=[CH2:3]>>CO/C(=C\[CH3:4])[CH2:3][N:1]=C=[NH:2]
broken N2–H5; formed N1–C3, H5–C4
barrier 47.5 ± 0.7 kcal/mol, reaction energy -9.1 ± 0.6 kcal/mol

* * *

C=C1[C@@H](C)[NH:2]N[C@@H:1]1C>>C=C1C(C)[NH2+:2]N[C-:1]1C
broken C1–H3; formed N2–H3
barrier 69.4 ± 0.6 kcal/mol, reaction energy 60.8 ± 0.6 kcal/mol

C[C@H]1NN[C@H]([CH3:3])[C:2]1=[CH2:1]>>C[C@H]1NN[C@H]2[C@:2]1([CH3:1])[CH2:3]2
broken C3–H4; formed C1–H4, C2–C3
barrier 85.0 ± 2.1 kcal/mol, reaction energy 10.1 ± 0.6 kcal/mol

C=[C:1]1[C@@H](C)NN[C@@H:2]1[CH3:3]>>C=[CH:1]C(C)NN[CH:2]=[CH2:3]
broken C1–C2, C3–H4; formed C1–H4
barrier 105.8 ± 0.6 kcal/mol, reaction energy 17.9 ± 0.6 kcal/mol